Computed activation energies (gas phase, electronic energies; relative to separate molecules; from a machine-learned potential, ±0.7 kcal/mol)

Reactions of O=N[C@](F)(Cl)[C@@]1(F)C=C(Cl)O1
- O=NC(F)(Cl)/C(F)=C\C(=O)Cl: activation energy 21.5 kcal/mol  (ring opening)
- O=NC(F)(Cl)/C(F)=C/C(=O)Cl: activation energy 33.0 kcal/mol  (ring opening)
- FC1=CC(Cl)(O/N=C(\F)Cl)O1: activation energy 49.2 kcal/mol  ([3,3] sigmatropic shift)
- C#CCl.O=NC(F)(Cl)C(=O)F: activation energy 65.8 kcal/mol  (retro-[2+2] cycloaddition)

* * *

Reactions of CCSC(O)NC(F)=C=NN
- CCSC(O)/N=C(\F)C#N.N: activation energy 33.0 kcal/mol  (loss of ammonia)
- CCS.NN=C=C(F)NC=O: activation energy 38.5 kcal/mol
- CCSC(O)N/C(F)=C/N=N: activation energy 41.9 kcal/mol  ([1,3] hydrogen shift)
- CCSC=O.NN=C=C(N)F: activation energy 43.3 kcal/mol
- CCS.NN=C=C(F)/N=C\O: activation energy 47.2 kcal/mol
- CCSC(O)/N=C(F)/C=N\N: activation energy 49.8 kcal/mol  ([1,3] hydrogen shift)
- CCS.NN=C=C(F)/N=C/O: activation energy 54.1 kcal/mol
- CCS/C=N/C(F)=C=NN.O: activation energy 55.2 kcal/mol  (loss of water)

* * *

Reactions of CC(O)(Cl)CON
- CC(=O)CON.Cl: activation energy 35.2 kcal/mol  (loss of hydrogen chloride)
- C/C(O)=C\ON.Cl: activation energy 43.0 kcal/mol  (loss of hydrogen chloride)
- C=C(O)CON.Cl: activation energy 44.9 kcal/mol  (loss of hydrogen chloride)
- CC(O)(CCl)ON: activation energy 49.2 kcal/mol
- CC(O)(Cl)C=O.N: activation energy 70.3 kcal/mol  (loss of ammonia)
- C=C(Cl)CON.O: activation energy 78.6 kcal/mol  (loss of water)
- C.NOCC(=O)Cl: activation energy 91.8 kcal/mol  (loss of methane)

* * *

Reactions of CC1(S)C=C1S.CN(O)P(C)O
- CN(O)P(C)O[C@H]1[C@H](S)[C@@]1(C)S: activation energy 44.5 kcal/mol  (addition)

* * *

Reactions of N=CC1C=CC=C(O)S1
- N=C/C=C/C=C\C(O)=S: activation energy 21.8 kcal/mol  (ring opening)
- N=C/C=C\C=C/C(O)=S: activation energy 22.7 kcal/mol  (ring opening)
- N[C@H]1[C@H]2C=CC(=O)S[C@@H]12: activation energy 26.8 kcal/mol
- N=CC1=CC=CC(O)S1: activation energy 46.2 kcal/mol  ([1,5] hydrogen shift)
- N=CC1(O)C=CC=CS1: activation energy 48.9 kcal/mol  ([1,5] shift of a group)
- N=CC(S)/C=C\C=C=O: activation energy 55.1 kcal/mol

* * *

Reactions of CC1=C(N)CCN1O
- CC1=NCCC1(N)O: activation energy 28.1 kcal/mol  ([1,3] shift of a group)
- CC1=NCC=C1N.O: activation energy 30.7 kcal/mol  (loss of water)
- CC1C(=[NH2+])CCN1[O-]: activation energy 63.6 kcal/mol  ([1,3] hydrogen shift)
- CC/C(N)=C(/C)N=O: activation energy 104.3 kcal/mol